Computed reactions, easiest found (electronic energies, gas phase; relative to the pair in contact; products in contact; closed-shell steps only; machine-learned potential, ±0.03 eV)

From CC(C)C=C=O.[Br-]
→ C#C[O-].CC(C)Br: energy change +1.86 eV; Ea = 3.83 eV